Calculated reactions (gas phase, no zero-point energy; relative to separate molecules; from a machine-learned potential)

C/N=N\CS[O:1][NH:2][SiH3:3] → C/N=N\CS[OH:1].[NH:2]=[SiH2:3] (fragmentation): broken O1–N2, Si3–H4; formed O1–H4; barrier 158 ± 9 kJ/mol

[SiH3]NO[S:3][CH2:2]/N=N\[CH3:1] → N(N=[CH2:2])=[CH2:1].[SiH3]NO[SH:3] (fragmentation): broken C1–H4, C2–S3; formed S3–H4; barrier 190 ± 2 kJ/mol

C[SiH2][C:1]#[C:2]F.O=Nn1os[n:4]c(C#[CH:3])s1 → C[SiH2][C:1]1=[C:2](F)[N:4]2SON(N=O)SC2=C=[CH:3]1 ([4+2] cycloaddition): formed C1–C3, C2–N4; barrier 137 ± 4 kJ/mol

CCC/N=[C:2](\N=[CH2:1])[N:3]=[NH:4] → CCCN=[C:2]=N[CH3:1].[N:3]#[N:4] (loss of nitrogen): broken C2–N3, N4–H5; formed C1–H5; barrier 59 ± 3 kJ/mol

CC[CH2:2]/N=C(/N=N)N=[CH2:1] → CC/[CH:2]=N/C(N=N)=N\[CH3:1] ([1,5] hydrogen shift): broken C2–H3; formed C1–H3; barrier 125 ± 3 kJ/mol

C=N/C(N=N)=[N:1]\[CH2:2]CC → C=N[C-](N=N)/[NH+:1]=[CH:2]/CC ([1,2] hydrogen shift): broken C2–H3; formed N1–H3; barrier 294 ± 3 kJ/mol

CCC/N=[C:3](/N=N)[N:2]=[CH2:1] → CCC/N=[CH:3]/N=N.[CH:1]#[N:2] (loss of hydrogen cyanide): broken C1–H4, N2–C3; formed C3–H4; barrier 396 ± 3 kJ/mol

O=CO/[C:1](CCl)=C1/[NH:2][O:3]1 → O=CO[C:1]1(CCl)C(=[O:3])[NH:2]1 ([1,3] shift of a group): broken N2–O3; formed C1–N2; barrier 51 ± 9 kJ/mol

O=[CH:1][O:2]/C(CCl)=C1/[NH:3][O:4]1 → O=[CH:1][O:4]C(C(CCl)=[O:2])=[NH:3] (rearrangement): broken C1–O2, N3–O4; formed C1–O4; barrier 55 ± 9 kJ/mol

O=CO/[C:1](CCl)=[C:2]1\O[NH:3]1 → O=CO[C@@:1]1(CCl)[C@H:2]2O[N:3]12 (rearrangement): broken N3–H4; formed C1–N3, C2–H4; barrier 293 ± 3 kJ/mol

C=C=C(/C(C)=N/C)[C:1](N)([CH3:2])[F:3] → C=C=C(/C(C)=N/C)[C:1](N)=[CH2:2].[FH:3] (loss of hydrogen fluoride): broken C1–F3, C2–H4; formed F3–H4; barrier 184 ± 3 kJ/mol

C=C=C(/C(C)=N/C)[C:1](C)([NH2:2])[F:3] → C=C=C(/C(C)=N/C)[C:1](C)=[NH:2].[FH:3] (loss of hydrogen fluoride): broken C1–F3, N2–H4; formed F3–H4; barrier 194 ± 3 kJ/mol

CC(N)(F)C(=[C:2]=[CH2:1])/[C:3](C)=N/[CH3:4] → C[C@@](N)(F)C1=[C:2]([CH3:1])[C@:3]1(C)N=[CH2:4] (rearrangement): broken C4–H5; formed C1–H5, C2–C3; barrier 256 ± 3 kJ/mol

CCP(N)[CH:1]([OH:2])[O:3]C → CCP(=[NH2+])=[CH:1][O-:2].C[OH:3] (loss of methanol): broken C1–O3, O2–H4; formed O3–H4; barrier 191 ± 2 kJ/mol

COC(O)[P:3](N)[CH2:2][CH3:1] → COC(O)[PH:3]N.[CH2:1]=[CH2:2] (loss of ethylene): broken C1–H4, C2–P3; formed P3–H4; barrier 273 ± 2 kJ/mol

CC[P:1](N)[CH:2](OC)[OH:3] → CC[PH:1]N.CO[CH:2]=[O:3] (fragmentation): broken P1–C2, O3–H4; formed P1–H4; barrier 325 ± 2 kJ/mol

CCP(N)[CH:1](OC)[OH:2] → CCP(=[NH2+])=[C:1](OC)[O-:2].[H:3][H:4] (loss of hydrogen): broken C1–H3, O2–H4; formed H3–H4; barrier 355 ± 2 kJ/mol

CC(C)=C/C(C#[CH:1])=C/[OH:2] → CC(C)=CC(=C=[CH2:1])C=[O:2] ([1,5] hydrogen shift): broken O2–H3; formed C1–H3; barrier 149 ± 2 kJ/mol

CS[Si:1]1(C)S[CH2:2]1.O=NC=C=N[OH:3] → CS[Si:1](C)(S[CH3:2])[O:3]N=C=CN=O (two become one): broken Si1–C2, O3–H4; formed Si1–O3, C2–H4; barrier 114 ± 4 kJ/mol

CS[Si]1(C)S[CH2:1]1.ON=[C:3]=CN=[O:2] → CS[Si@@]1(C)S[C@@H:1]1[C:3](/C=N\[OH:2])=N\O (addition): broken C1–H4; formed C1–C3, H4–O2; barrier 152 ± 4 kJ/mol